Isomers by computed energy, kcal/mol (electronic energies, gas phase; best shapes found; ±0.6 kcal/mol)

C/C(N)=C(\C=N)CC=O < CC1(N)NC=C1CC=O < CC1([NH3+])[N-]C=C1CC=O
0.0, 25.0, 64.3

---

C=C/N=C/CC(C)C < C=C/N=C\CC(C)C < C/C=N\[C@@H]1C[C@@H](C)C1
0.0, 3.3, 8.1

---

CCC(Br)/C=N/O < CCC(Br)/C=[NH+]/[O-] < CCC(Br)CN=O
0.0, 12.4, 16.6

---

CC[C@@H]1CCS[C@H]1CO < CCC(CCS)C(C)=O < CCC(CC=O)CCS < CC/C(=C\CO)CCS < CC[C@H](CCS)[C@@H]1CO1
0.0, 2.6, 10.6, 21.3, 31.3